Loss of hydrogen fluoride: 14 computed examples (gas phase, electronic energies; products apart; closed-shell steps only; ±0.03 eV)

reaction energy, barrier in eV
CN/C(Br)=C(/N)C(=O)F → C/N=C(\Br)C(N)=C=O.F: 1.16, 1.19
C=C=C1O[C@](O)(F)C[C@H]1CC → C=C=C1OC(=O)CC1CC.F: 0.09, 1.46
CC(N)(F)SC1=CPCC1 → CC(=N)SC1=CPCC1.F: 0.50, 1.89
CN1CC1(N)F → CN1CC1=N.F: 0.88, 1.91
CC1=C[C@H](C)[C@H](F)C1 → CC1=CC(C)C=C1.F: 0.48, 2.51
C=NCC(C)(F)CN → C=NCC(=C)CN.F: 0.85, 2.54
C[C@](O)(CC#N)[C@@H](F)CN → CC(O)(/C=C/N)CC#N.F: 0.44, 2.63
CSC(C)(CCF)C(=O)C#N → C=CC(C)(SC)C(=O)C#N.F: 0.59, 2.73
CC1=CCP(F)CN1 → CC1=CC=PCN1.F: 1.33, 2.77
C[C@]1(S)CCN=C[C@@H]1F → CC1(S)C=CN=CC1.F: 0.38, 2.97
F[C@H]1CS[C@H]1Cl → ClC1C=CS1.F: 0.76, 3.14
CC(F)(Cl)C=C=C=N → CC(Cl)=C=C=C=N.F: 0.88, 3.19
C=NC(CC)(CC)CF → C=N[C@]1(CC)C[C@H]1C.F: 0.76, 3.81
CNC1CCO/C1=C/F → C1=C2OCCC2NC1.F: -0.15, 4.24